[1,5] shift of a group, calculated (gas phase, no zero-point energy; closed-shell steps only)

(reaction energy, barrier; kcal/mol)
COC(OC)=C(C=N)OCN → CN/C=C(/OCN)C(=O)OC: -31.7 ± 0.8, 51.1 ± 0.8
CC1=NC(=S)C(=C=S)S1 → CC(=S)/N=C1/SC1=C=S: 44.6 ± 0.6, 50.1 ± 0.6
CC1=CSCC1=N → C/C(C=S)=C1/CN1: 44.2 ± 0.5, 67.1 ± 0.5
CN/C(N=O)=C(/C)C(C)=O → CO/C(C)=C(/C)C(=N)N=O: 21.6 ± 2.1, 78.8 ± 2.1
CC1=NC(C)CN=N1 → CC1=NN(C)CC=N1: -2.5 ± 0.6, 59.8 ± 0.6
Cc1cc(Cl)n(F)n1 → CC1=CC(F)(Cl)N=N1: -26.5 ± 0.6, 36.5 ± 0.6